Isomers, calculated energies in kcal/mol (electronic energies, gas phase; best shapes found; from a machine-learned potential)

isomer,energy
CS[C@H]1CO[C@@H]1C#N,0.0
CSC1=C(C=N)OC1,16.1 ± 0.6
CSC1COC1=C=N,29.1 ± 0.6
CS[C@H]1CO[C@@]12C=N2,33.4 ± 0.6
C/[S+]=C/COC#C[NH-],86.5 ± 2.1

---

isomer,energy
O=C=NCBr,0.0
N#COCBr,28.0 ± 0.4
N#CCOBr,47.3 ± 0.4

---

isomer,energy
O[C@H](S)[C@@H]1C=NCO1,0.0
C=NCC(=O)C(O)S,4.7 ± 0.6
C=N[C@H](C=O)[C@H](O)S,8.3 ± 0.6
OC/N=C\C=C(/O)S,10.3 ± 0.6

---

isomer,energy
CC1=CC(O)O1,0.0
CC#CC(O)O,3.9 ± 0.2
CC(O)=C=CO,4.1 ± 0.3

---

isomer,energy
CC[C@H](Cl)[C@H]1N=CC[C@@H]1O,0.0
C/C=N\[C@@H](C=O)[C@@H](Cl)CC,13.3 ± 0.7
C=CN[C@@H](C=O)[C@@H](Cl)CC,15.8 ± 0.7
C/C=N\C(O)/C=C(/Cl)CC,18.9 ± 0.7
C=CNC(O)/C=C(/Cl)CC,21.2 ± 0.7
CC[C@H](Cl)[C@H](C=O)N1CC1,30.4 ± 0.7
C=CN1[C@H]([C@@H](Cl)CC)[C@H]1O,32.7 ± 0.7

---

isomer,energy
CN(C#CO)PCl,0.0
C[N+](=C=C[O-])PCl,1.5 ± 0.5
C[N+](/[C-]=C/O)=P\Cl,6.0 ± 0.5

---

isomer,energy
N=C/C=C1/OCC=C1O,0.0
N=C/C=C1/OCCC1=O,1.5 ± 0.6
NC1C=C2OCC=C2O1,7.5 ± 0.6
Nc1cc2c(o1)CCO2,8.7 ± 0.6
NC1COc2ccoc21,12.4 ± 0.6

---

isomer,energy
O=C(O)C1=CCCO1,0.0
C/C=C\C(=O)C(=O)O,0.7 ± 0.3
O=C1OC12CCCO2,19.9 ± 0.3
OC(O)=C1C=CCO1,23.1 ± 0.3

---

isomer,energy
CC(C)=C1SCCC1P,0.0
C=C(C)/C(SC)=C(\C)P,19.4 ± 0.6
C=C(P)C(SC)=C(C)C,20.0 ± 0.6
CSC1=C(P)CC1(C)C,23.3 ± 0.6
C=C1PC1(SC)C(C)C,27.1 ± 0.6

---

isomer,energy
CN1CSC(C)(F)C1,0.0
C=C(F)CN(C)CS,21.1 ± 0.6
C=C(F)C[NH+](C)C[S-],38.4 ± 0.6
C=C(F)C[NH+](C)[CH-]S,69.5 ± 0.6